Isomers by computed energy, kcal/mol (electronic energies, gas phase; best shapes found; machine-learned potential, ±0.7 kcal/mol)

C=CC(N)(CC(N)=O)OC  0.0
CO[C@@]1(N)CC(=N)O[C@H]1C  0.8
CO[C@@]1(N)C=C(N)O[C@H]1C  8.9
C=CC(N)(/C=C(/N)O)OC  20.7
CO[C@@]1(N)C=C([NH-])[OH+][C@H]1C  63.5

---

CN[C@H](O)C#C[C@@H](C)S  0.0
C[C@@H](/C=C1/S[C@@H]1C)NO  15.9
C[C@@H]1NO/C1=C/[C@@H](C)S  19.1
C[C@@H](S)C#C[C@H](C)NO  27.0